[R]C=C=O with cyclopentadiene (addition): calculated barriers against R (electronic energies, gas phase; relative to separate molecules; lowest routes found; ±2 kJ/mol)

R = carboxymethyl: C1=CCC=C1.O=C=CCC(=O)O → O=C(O)C/C=C(/O)C1C=CC=C1

R,barrier / kJ/mol,reaction energy / kJ/mol
fluoro,87,-125
acetoxy,113,-99
fluoromethyl,134,-70
carboxymethyl,136,-74
methoxymethyl,151,-68